Lowest calculated barriers found (electronic energies, gas phase; reactants and products apart; closed-shell steps only)

reaction, reaction energy, barrier (eV)
CC#C/C=C1\CN\C1=N/O -> C=NC1=NC/1=C/C#CC.O | 0.84 ± 0.03 | 3.96 ± 0.03
CC(O)(O)NCN -> CC(=O)NCN.O | -0.25 ± 0.02 | 1.56 ± 0.02
CC(O)(O)NCN -> CC(=O)O.NCN | -0.02 ± 0.02 | 1.59 ± 0.02
CC(O)(O)NCN -> C/C(O)=N/CN.O | 0.26 ± 0.02 | 2.27 ± 0.02
CC(O)(O)NCN -> C=N.CC(N)(O)O | 0.81 ± 0.02 | 2.70 ± 0.02
C1=C[C@@H]2S[C@@H]2N1.Cl/N=C\C1OO1 -> ClN[C@H](C1OO1)[C@@H]1C=N[C@H]2S[C@@H]12 | -0.80 ± 0.04 | 1.28 ± 0.04
C=C1CNC(=O)C1 -> C=C1CN=C(O)C1 | 0.48 ± 0.02 | 2.21 ± 0.02
C=C1CNC(=O)C1 -> C=C(C=C=O)CN | 1.30 ± 0.02 | 3.32 ± 0.02
C=C1CNC(=O)C1 -> CC12CC(=O)N1C2 | 1.59 ± 0.02 | 4.01 ± 0.02
C=C1CNC(=O)C1 -> C=C(C=N)CC=O | 1.16 ± 0.02 | 4.08 ± 0.02
C=C1CNC(=O)C1 -> C=C(C)CN=C=O | 0.43 ± 0.02 | 4.44 ± 0.02
C=C1CNC(=O)C1 -> C#CCNC(=C)O | 2.47 ± 0.02 | 4.97 ± 0.02
C=C(C)/C=C/O[Si](C)(C)C -> CC1=CC(O[Si](C)(C)C)C1 | 0.49 ± 0.03 | 1.74 ± 0.03
S[C@@H]1O[C@@H](Cl)[C@H]2C[C@H]21 -> O[C@@H](Cl)[C@H]1C[C@H]1C=S | 0.35 ± 0.02 | 1.82 ± 0.02
S[C@@H]1O[C@@H](Cl)[C@H]2C[C@H]21 -> Cl[C@H]1CC[C@@H]2S[C@@H]2O1 | -0.30 ± 0.02 | 2.84 ± 0.03
S[C@@H]1O[C@@H](Cl)[C@H]2C[C@H]21 -> Cl[C@@H]1OC=C2C[C@@H]21.S | 2.46 ± 0.02 | 3.18 ± 0.09
S[C@@H]1O[C@@H](Cl)[C@H]2C[C@H]21 -> O=C(S)[C@@H]1C[C@@H]1CCl | -0.42 ± 0.02 | 3.79 ± 0.09
CS(=O)/C=C/O[Si](C)(C)C -> [CH2-][S+](O)/C=C/O[Si](C)(C)C | 1.29 ± 0.03 | 2.19 ± 0.03
CS(=O)/C=C/O[Si](C)(C)C -> C[S+](/C=C/[O-])O[Si](C)(C)C | 0.30 ± 0.03 | 2.49 ± 0.03
CS(=O)/C=C/O[Si](C)(C)C -> CSO/C=C/O[Si](C)(C)C | 0.29 ± 0.03 | 3.04 ± 0.03
CC(C)/C=C/O[Si](C)(C)C -> C=[Si](C)C.CC(C)CC=O | 3.00 ± 0.03 | 2.97 ± 0.03
CC(C)/C=C/O[Si](C)(C)C -> C=[Si](C)C.CC(C)/C=C/O | 3.39 ± 0.03 | 3.40 ± 0.03
CC(C)/C=C/O[Si](C)(C)C -> CC(C)=CCO[Si](C)(C)C | 0.11 ± 0.03 | 3.53 ± 0.03
CC(C)/C=C/O[Si](C)(C)C -> CC(C)C=C=O.C[SiH](C)C | 2.06 ± 0.03 | 3.58 ± 0.03
CC(C)/C=C/O[Si](C)(C)C -> C.CC(C)/C=C1/O[Si]1(C)C | 1.91 ± 0.03 | 4.02 ± 0.03
CC(C)/C=C/O[Si](C)(C)C -> CC(C)C1CO[Si](C)(C)C1 | -0.47 ± 0.03 | 4.60 ± 0.03
N=CC(=N)OC(=O)Cl -> N#CC=N.O=C(O)Cl | 0.20 ± 0.03 | 0.97 ± 0.02
N=NC1(CO)CCCN1 -> N#N.OC[C-]1CCC[NH2+]1 | 0.57 ± 0.03 | 0.89 ± 0.03
N=NC1(CO)CCCN1 -> C=O.N/N=C1\CCCN1 | 0.48 ± 0.03 | 1.82 ± 0.03
N=NC1(CO)CCCN1 -> N=N.OCC1=CCCN1 | 1.15 ± 0.03 | 2.60 ± 0.03
N=NC1(CO)CCCN1 -> C=CCN/C(CO)=N\N | 0.46 ± 0.03 | 2.84 ± 0.03
N=NC1(CO)CCCN1 -> C=C1CCCN1.N#N.O | -1.80 ± 0.03 | 3.01 ± 0.04
N=NC1(CO)CCCN1 -> C=O.N=NC1CCCN1 | 1.00 ± 0.03 | 4.18 ± 0.03
S=CC(Cl)C1CC1 -> Cl[C@@H]1S[C@@H]1C1CC1 | 0.01 ± 0.02 | 2.08 ± 0.02
S=CC(Cl)C1CC1 -> S/C=C(/Cl)C1CC1 | 0.00 ± 0.02 | 2.62 ± 0.02
S=CC(Cl)C1CC1 -> Cl.S=C=CC1CC1 | 0.80 ± 0.02 | 2.68 ± 0.02
S=CC(Cl)C1CC1 -> Cl.S=CC=C1CC1 | 0.97 ± 0.02 | 2.80 ± 0.02
S=CC(Cl)C1CC1 -> C1=CC1.S/C=C/Cl | 2.38 ± 0.02 | 2.86 ± 0.02
S=CC(Cl)C1CC1 -> C=C(C)C(Cl)C=S | -0.30 ± 0.02 | 3.22 ± 0.09
S=CC(Cl)C1CC1 -> CC/C=C(/Cl)C=S | -0.39 ± 0.02 | 3.28 ± 0.09
S=CC(Cl)C1CC1 -> S[C@@H]1[C@@H](Cl)[C@H]2C[C@@H]12 | 0.18 ± 0.02 | 3.33 ± 0.02
CC(=O)C1(OC=O)C=C1 -> CC(=O)C1=CC1OC=O | 0.07 ± 0.02 | 1.24 ± 0.02
CC(=O)C1(OC=O)C=C1 -> C=C1OC(O)OC12C=C2 | 0.66 ± 0.02 | 2.57 ± 0.02
CC(=O)C1(OC=O)C=C1 -> CC(O)=C1C=C1.O=C=O | 0.25 ± 0.02 | 2.75 ± 0.02